Addition: 15 computed examples (gas phase, no zero-point energy; relative to separate molecules; closed-shell steps only)

barrier, reaction energy in kcal/mol
C=NCc1ccc(OC)cc1.O>>C=NCC1=CCC(O)(OC)C=C1  67.5 ± 0.9  15.3 ± 0.8
B.C/N=C\Cc1ccccc1>>B[C@H]1C=C[C@H](C/C=N\C)C=C1  36.4 ± 0.8  2.4 ± 0.8
CC#C/C=N\C.CCO>>CCO/C(C)=C/C=N\C  46.0 ± 0.6  -29.5 ± 0.6
C=NCC(C)(C)C.c1ccncc1>>CC(C)(C)/C=N/CN1C=CC=CC1  38.7 ± 0.9  8.9 ± 0.9
C/N=C/P(C)C.C=COC>>C=N[C@@H]([C@H](C)OC)P(C)C  40.4 ± 0.7  -20.1 ± 0.7
C=NCOc1ccccc1.c1c[nH]cn1>>C1=NC=NC1CNCOc1ccccc1  28.0 ± 1.1  -5.2 ± 1.1
C/N=C/SC.P>>CNC(P)SC  38.1 ± 0.4  -12.1 ± 0.4
C/N=C\CC(=O)O.C=CN(C)C>>C/N=C\CC(=O)OC(C)N(C)C  6.6 ± 0.8  -14.1 ± 0.8
C=NCc1ccccc1.c1ccncc1>>C1=CCC(C/N=C/c2ccccc2)N=C1  43.0 ± 1.1  -1.2 ± 1.1
C1=CCC=C1.C=NCS(C)=O>>C=NC[S+]([CH2-])OC1CC=CC1  66.4 ± 0.8  18.9 ± 0.8
C/N=C/N.C=CC(=C)OC>>C=C(OC)C(C)N(C)C=N  36.9 ± 0.7  -17.9 ± 0.7
C/N=C/[SiH3].Nc1ccccc1>>C=N[C@@H]([SiH3])[C@@H]1C=CC=C[C@H]1N  50.2 ± 0.8  14.9 ± 0.8
C/N=C/C1CO1.C=CO>>C=N[C@@H](CCO)[C@H]1CO1  38.5 ± 0.6  -18.9 ± 0.6
C/N=C/c1ccc(OC)cc1.Cl>>C/N=C/C1(Cl)C=CC(OC)=CC1  47.4 ± 0.9  18.0 ± 0.8
C=C/C(C)=C/N.FC(Cl)=C1NN1>>C=C=C(C)[C@@H](N)[C@@](F)(Cl)C1NN1  43.5 ± 0.9  -24.9 ± 0.8